Calculated reactions, lowest barriers found (gas phase, no zero-point energy; products apart; ±0.7 kcal/mol)

CC(C)=CC(N)/C=C(/C)O
1. CC(=O)/C=C/C=C(C)C.N; energy change 2.5 kcal/mol; barrier 24.7 kcal/mol  (loss of ammonia)
2. CC(=O)[C@@H]1[C@@H](N)[C@@H]1C(C)C; energy change -1.4 kcal/mol; barrier 39.5 kcal/mol
3. C=C(C)C.CC(=O)/C=C\N; energy change 3.8 kcal/mol; barrier 74.9 kcal/mol
4. C=C=CC(N)C=C(C)C.O; energy change 36.7 kcal/mol; barrier 81.8 kcal/mol  (loss of water)